Computed reactions, easiest found (gas phase, no zero-point energy; products apart, ions in contact; closed-shell steps only; machine-learned potential)

NCCC#CC(=O)O

| product | reaction energy (kcal/mol) | barrier (kcal/mol) |
|---|---|---|
| C=C=CC(=O)O.C=N | 19.7 ± 0.6 | 49.7 ± 0.6 |
| C=CC#CC(=O)O.N | 14.5 ± 0.6 | 56.5 ± 0.6 |
| C#CCCN.O=C=O | -7.0 ± 0.6 | 63.8 ± 0.6 |
| NCC=C=C=C(O)O | 31.6 ± 0.6 | 64.0 ± 0.6 |
| NC1CC1=C=C(O)O | 44.7 ± 0.6 | 80.3 ± 0.6 |
| C=N.CC#CC(=O)O | 21.7 ± 0.6 | 103.4 ± 0.6 |

---

C/[O+]=C1\C[BH2-]CO1

| product | reaction energy (kcal/mol) | barrier (kcal/mol) |
|---|---|---|
| C/[O+]=C1\C[BH-](C)O1 | -31.9 ± 0.5 | 20.1 ± 0.5 |

---

C#C[C@@]1(Cl)[C@H](N)C[C@]1(C)O

| product | reaction energy (kcal/mol) | barrier (kcal/mol) |
|---|---|---|
| C=C=C(Cl)C(N)CC(=C)O | -5.5 ± 0.7 | 48.4 ± 0.7 |
| C#C[C@@]1(Cl)C=C[C@]1(C)O.N | 22.5 ± 0.7 | 68.8 ± 0.7 |
| C#C[C@](Cl)(C(C)=O)[C@@H](C)N | -10.4 ± 0.7 | 79.3 ± 0.7 |
| C#C[C@H](Cl)[C@@](C)(O)CC=N | -4.2 ± 0.7 | 82.1 ± 0.7 |

---

CC1CC(N)=C1C(=O)F

| product | reaction energy (kcal/mol) | barrier (kcal/mol) |
|---|---|---|
| CC1CC(=N)/C1=C(\O)F | 19.2 ± 0.6 | 21.8 ± 0.6 |
| C=C(N)/C(=C/C)C(=O)F | 4.9 ± 0.6 | 35.5 ± 0.6 |
| CC1C=C(N)/C1=C(\O)F | 33.9 ± 0.6 | 86.6 ± 0.7 |
| CC(C)C(=C=N)C(=O)F | 5.9 ± 0.6 | 91.9 ± 0.6 |

---

Cc1cccc(P(C)(C)=O)c1

| product | reaction energy (kcal/mol) | barrier (kcal/mol) |
|---|---|---|
| C=P(C)(O)c1cccc(C)c1 | 36.2 ± 0.8 | 57.6 ± 0.8 |
| [CH2-]c1cccc([P+](C)(C)O)c1 | 68.9 ± 0.8 | 92.1 ± 0.9 |

---

O=C(OF)[C@@H]1O[C@H]2C[C@H]21

| product | reaction energy (kcal/mol) | barrier (kcal/mol) |
|---|---|---|
| C1=[O+][C@H]2C[C@@H]12.O=C=O.[F-] | 17.7 ± 2.1 | 37.5 ± 2.1 |
| O=CC/C=C/C(=O)OF | -36.1 ± 0.6 | 39.7 ± 2.1 |
| C1=CC1.O=CC(=O)OF | 33.4 ± 0.6 | 67.4 ± 2.1 |